Computed reactions and their energies (gas phase, electronic energies; reactants and products apart; from a machine-learned potential)

reaction, reaction energy (kcal/mol)
C1=CCC=C1.CC(=N)CCO>>C[C@]1(CCO)N[C@@H]2C=C[C@H]1C2,-8.4 ± 0.8
CC(C)CC(=N)S(C)=O>>CC(C)CC#N.C[SH]=O,13.6 ± 0.6
CC(C)CC(=N)S(C)=O>>[CH2-][S+](O)C(=N)CC(C)C,29.7 ± 0.6
CC(C)CC(=N)S(C)=O>>CC1CN[C-]([S+](C)O)C1,26.5 ± 0.6
N=CCCl.S>>NC(S)CCl,-18.9 ± 0.3
N=CCCl.S>>SNCCCl,-5.7 ± 0.3